Computed reactions, easiest found (gas phase, electronic energies; products apart; from a machine-learned potential, ±0.6 kcal/mol)

# NCCC(=O)CC=O

| product | barrier (kcal/mol) | reaction energy (kcal/mol) |
|---|---|---|
| C=C(O)CC=O.C=N | 47.3 | 32.6 |
| C=CO.NCC=C=O | 58.3 | 36.7 |
| NCC/C(O)=C\C=O | 59.1 | 0.7 |
| NC/C=C1/CC(O)O1 | 62.8 | 22.2 |
| NCCC(=O)/C=C/O | 63.0 | 2.6 |
| NC/C=C(\O)CC=O | 72.8 | 5.1 |

---

# C/N=C(\C)CC#N

| product | barrier (kcal/mol) | reaction energy (kcal/mol) |
|---|---|---|
| CN/C(C)=C/C#N | 54.4 | -5.5 |
| CN/C(C)=C\C#N | 54.4 | -4.7 |
| C=C=N.C=C=NC | 82.3 | 57.1 |
| C#N.C=NC(=C)C | 88.1 | 29.9 |